C1=CCCC1 with 6 partners: lowest calculated barriers found (electronic energies, gas phase; relative to separate molecules; closed-shell steps only)

cyclopentadiene: C1=C[C@@H]2C[C@H]1[C@@H]1CCC[C@@H]12, barrier 18.9 ± 0.4 kcal/mol, ΔE -26.7 ± 0.4 kcal/mol
1-methoxybutadiene: CO[C@H]1C=CC[C@@H]2CCC[C@@H]21, barrier 27.1 ± 0.5 kcal/mol, ΔE -38.4 ± 0.4 kcal/mol
trimethylphosphine: C[C@H]1CCC[C@H]1P(C)C, barrier 65.2 ± 2.1 kcal/mol, ΔE -21.0 ± 0.6 kcal/mol
methanol: COC1CCCC1, barrier 51.6 ± 0.3 kcal/mol, ΔE -16.0 ± 0.3 kcal/mol
vinyl alcohol: O=CCC1CCCC1, barrier 27.3 ± 0.3 kcal/mol, ΔE -30.6 ± 0.3 kcal/mol
methyl hydroperoxide: COOC1CCCC1, barrier 41.9 ± 0.4 kcal/mol, ΔE -19.9 ± 0.3 kcal/mol